Lowest calculated barriers found (electronic energies, gas phase; relative to separate molecules; products apart, ions in contact; closed-shell steps only; machine-learned potential)

From C/C=C(/Cl)NF.CC1CC1(N)N
→ CC[C@](Cl)(NF)N[C@]1(N)C[C@H]1C: Ea = 56.0 ± 0.8 kcal/mol, energy change -24.6 ± 0.8 kcal/mol

* * *

From C=CC/N=C(\C=C)SC
→ CSC1=NC=CCCC1: Ea = 46.6 ± 0.6 kcal/mol, energy change -24.5 ± 0.6 kcal/mol

* * *

From CP(C)C/C=C/N
→ C=CC(N)P(C)C: Ea = 51.5 ± 0.5 kcal/mol, energy change 5.9 ± 0.5 kcal/mol
→ C=CCN.C=PC: Ea = 55.0 ± 0.5 kcal/mol, energy change 36.7 ± 0.5 kcal/mol
→ CP(C)CCC=N: Ea = 66.8 ± 0.5 kcal/mol, energy change -0.9 ± 0.5 kcal/mol
→ CP(C)CC1CN1: Ea = 78.0 ± 0.5 kcal/mol, energy change 15.0 ± 0.5 kcal/mol

* * *

From N=COCO
→ C=O.NC=O: Ea = 19.2 ± 0.4 kcal/mol, energy change 6.6 ± 0.3 kcal/mol
→ O=CNCO: Ea = 51.6 ± 0.4 kcal/mol, energy change -12.4 ± 0.3 kcal/mol
→ N=COC=O.[H][H]: Ea = 94.0 ± 0.4 kcal/mol, energy change 21.2 ± 0.3 kcal/mol

* * *

From O/C(F)=C1/CC1O
→ O.O=C(F)C1=CC1: Ea = 31.1 ± 0.5 kcal/mol, energy change 4.1 ± 0.5 kcal/mol
→ O=C(F)[C@H]1C[C@H]1O: Ea = 45.9 ± 0.5 kcal/mol, energy change -38.1 ± 0.5 kcal/mol
→ F.O=C=C1CC1O: Ea = 46.4 ± 0.5 kcal/mol, energy change 5.0 ± 0.5 kcal/mol

* * *

From C=C(CCl)SC.CN/C=C/N=O
→ CN/C=C/NOC/C(=C\Cl)SC: Ea = 36.6 ± 0.9 kcal/mol, energy change -3.5 ± 0.8 kcal/mol
→ C/N=C\C=N/O[S+](C)[C-](C)CCl: Ea = 37.8 ± 0.8 kcal/mol, energy change 17.0 ± 0.9 kcal/mol
→ CNC(CN=O)C/C(=C\Cl)SC: Ea = 39.7 ± 2.2 kcal/mol, energy change -7.9 ± 0.8 kcal/mol
→ CSC(CCl)CN(C)/C=C/N=O: Ea = 53.2 ± 0.9 kcal/mol, energy change -16.6 ± 0.8 kcal/mol

* * *

From COC[N+]#CC(C)Br
→ C=O.C=[N+]=CC(C)Br: Ea = 25.4 ± 0.6 kcal/mol, energy change 7.2 ± 0.6 kcal/mol
→ C[OH+]CN=C=C(C)Br: Ea = 41.0 ± 0.6 kcal/mol, energy change 30.2 ± 0.6 kcal/mol
→ C/[O+]=C\N=C\C(C)Br: Ea = 56.9 ± 0.6 kcal/mol, energy change -8.9 ± 0.6 kcal/mol
→ C=O.C[N+]#CC(C)Br: Ea = 58.5 ± 0.6 kcal/mol, energy change -2.7 ± 0.6 kcal/mol

* * *

From CC#CC/C(CF)=C(/C)O
→ C#CC.C=C(CF)C(C)=O: Ea = 48.8 ± 0.7 kcal/mol, energy change 17.5 ± 0.7 kcal/mol
→ CC#CCC(CF)C(C)=O: Ea = 63.8 ± 0.7 kcal/mol, energy change -9.3 ± 0.7 kcal/mol
→ C.CC#CCC(=C=O)CF: Ea = 91.3 ± 0.7 kcal/mol, energy change 17.9 ± 0.7 kcal/mol

* * *

From C[BH2-]/[O+]=C/C(C)(C)C
→ CBOCC(C)(C)C: Ea = 13.9 ± 0.6 kcal/mol, energy change -42.9 ± 0.6 kcal/mol
→ BOC(C)C(C)(C)C: Ea = 26.9 ± 0.6 kcal/mol, energy change -32.8 ± 0.6 kcal/mol
→ C[BH2-][OH+]C1CC1(C)C: Ea = 78.9 ± 0.6 kcal/mol, energy change 18.7 ± 0.6 kcal/mol

* * *

From CC/C(C#N)=C\CO
→ C=C/C(C#N)=C/C.O: Ea = 65.4 ± 0.6 kcal/mol, energy change 5.2 ± 0.6 kcal/mol
→ CC[C@H](C#N)[C@@H]1CO1: Ea = 72.2 ± 0.6 kcal/mol, energy change 11.8 ± 0.6 kcal/mol
→ C=C=C(C#N)CC.O: Ea = 76.7 ± 0.6 kcal/mol, energy change 22.3 ± 0.6 kcal/mol
→ C.C=C(C#N)/C=C\O: Ea = 81.7 ± 2.1 kcal/mol, energy change 12.2 ± 0.6 kcal/mol
→ CCC(=C=N)C1CO1: Ea = 88.2 ± 0.6 kcal/mol, energy change 37.0 ± 0.6 kcal/mol
→ C=C(C#N)CC.C=O: Ea = 90.9 ± 0.6 kcal/mol, energy change 18.1 ± 0.6 kcal/mol

* * *

From C1=C2CB2ONC1
→ C#CCB=O.C=N: Ea = 12.3 ± 0.5 kcal/mol, energy change -56.8 ± 0.5 kcal/mol
→ N=C/C=C/CB=O: Ea = 43.1 ± 0.6 kcal/mol, energy change -101.3 ± 0.5 kcal/mol

* * *

From CC/C(=C/CSC)NC
→ C=C/C(CC)=N/C.CS: Ea = 31.9 ± 0.6 kcal/mol, energy change 19.2 ± 0.6 kcal/mol
→ CCC1(NC)CCSC1: Ea = 62.0 ± 0.7 kcal/mol, energy change -13.6 ± 0.7 kcal/mol
→ CC/C(=N\C)C(C)CS: Ea = 68.3 ± 0.6 kcal/mol, energy change -3.9 ± 0.6 kcal/mol
→ C/C=C(/[CH-]CSC)[NH2+]C: Ea = 77.3 ± 0.6 kcal/mol, energy change 56.9 ± 0.6 kcal/mol